[R]C=CCCl with hydrogen bromide (addition): calculated barriers against R (gas phase, electronic energies; relative to separate molecules; lowest routes found; from a machine-learned potential)

R = phenoxy: Br.ClC/C=C/Oc1ccccc1 → ClCC(Br)COc1ccccc1

barrier, kJ/mol
Br.CC(C)(C)/C=C/CCl → CC(C)(C)CC(Br)CCl: 134 ± 3
Br.OB(O)/C=C/CCl → OB(O)CC(Br)CCl: 136 ± 2
Br.C=CCCl → CC(Br)CCl: 138 ± 1
Br.C/C=C/CCl → CCC(Br)CCl: 141 ± 2
Br.O=C(O)C/C=C/CCl → O=C(O)CCC(Br)CCl: 145 ± 3
Br.OCC/C=C/CCl → OCCCC(Br)CCl: 145 ± 2
Br.CS(=O)(=O)/C=C/CCl → CS(=O)(=O)CC(Br)CCl: 148 ± 3
Br.ClC/C=C/C1CO1 → ClC[C@H](Br)C[C@@H]1CO1: 151 ± 2
Br.FC(F)/C=C/CCl → FC(F)CC(Br)CCl: 152 ± 2
Br.C=C/C=C/CCl → C=CCC(Br)CCl: 153 ± 2
Br.ClC/C=C/c1ccco1 → ClCC(Br)Cc1ccco1: 159 ± 3
Br.Fc1ccc(/C=C/CCl)cc1 → Fc1ccc(CC(Br)CCl)cc1: 161 ± 4
Br.CC(=O)N/C=C/CCl → CC(=O)NCC(Br)CCl: 171 ± 3
Br.FC(F)(F)O/C=C/CCl → FC(F)(F)OCC(Br)CCl: 172 ± 3
Br.ClC/C=C/Oc1ccccc1 → ClCC(Br)COc1ccccc1: 178 ± 4